Lowest calculated barriers found (electronic energies, gas phase; reactants and products apart; closed-shell steps only)

product, barrier, reaction energy (kJ/mol)

Reactions of CC(=C=C=N)C(C)CO
C=CCO.CC#CC=N	244 ± 3	88 ± 3
C/C(=C/C#N)C(C)CO	293 ± 3	-161 ± 3
C/C(C#CN)=C(\C)CO	296 ± 3	-9 ± 3
C=O.CCC(C)=C=C=N	385 ± 3	79 ± 3

* * *

Reactions of C=CC#CC(N)CCl
C=C=C=[C-]C([NH3+])CCl	271 ± 2	259 ± 2
C=CC(=C=CN)CCl	298 ± 9	-9 ± 2
C#CC=C.N=CCCl	316 ± 2	96 ± 2
CC=C=C1NC1CCl	322 ± 3	85 ± 2
CC=C=C1[C@@H](N)[C@@H]1Cl	333 ± 2	77 ± 2
C=C/C=C1/NC1CCl	391 ± 2	22 ± 2

* * *

Reactions of C=C=C(Cl)C1(C)C=C1O
C=C/C(Cl)=C(\C)C=C=O	129 ± 3	-250 ± 3
C#C[C@@]1(Cl)[C@@]2(C)C[C@@]12O	224 ± 3	-9 ± 3
C=C=C(Cl)C(C)C=C=O	250 ± 3	-159 ± 3

* * *

Reactions of C[C@@H]1COC[C@H](C)S1
C=C(C)SC(C)CO	333 ± 2	47 ± 2
CC(C)SC(C)C=O	388 ± 9	3 ± 2

* * *

Reactions of CCC(=C=S)C(=O)N[SiH2]C
CCC#CS.C[SiH2]N=C=O	206 ± 3	107 ± 3
C/C=C(\C=S)C(=O)N[SiH2]C	262 ± 3	-4 ± 3
CCC=C=S.C[SiH2]N=C=O	282 ± 3	56 ± 3
C=C.C[SiH2]NC(=O)C=C=S	370 ± 3	123 ± 3

* * *

Reactions of N/C=N/CN.SC1=CS1
NCNC(N)SC=C=S	-37 ± 3	-158 ± 3
N/C=[N+](CN)\C(S)=C\[S-]	29 ± 3	-170 ± 3

* * *

Reactions of C=NON[Si](C)(C)C
C#[N+][O-].C[Si](C)(C)N	147 ± 9	-61 ± 2
C=NO[Si](C)(C)NC	232 ± 3	-248 ± 2

* * *

Reactions of C=C=CC(C)F.O=C1SC2C=C12
C#C[C@@H]([C@@H](C)F)[C@]12C[C@H]1SC2=O	20 ± 4	-319 ± 4
C[C@@H](F)C#CC[C@@H]1[C@H]2SC(=O)[C@@H]12	34 ± 4	-312 ± 4
C[C@@H](F)C#CC[C@@]1(O)S[C@@H]2C=C21	158 ± 4	-24 ± 4

* * *

Reactions of C[SiH]1C=C=NC1=C=O
C[Si]12C=C1N=C2C=O	186 ± 2	20 ± 2
C[Si@@H]1C2=C([O-])[C@H]1C#[N+]2	236 ± 2	184 ± 2

* * *

Reactions of CNC/N=C(\N)OC
CNCNC(=N)OC	202 ± 2	9 ± 2
CNCN=C=N.CO	262 ± 2	119 ± 2
C=NC.COC(=N)N	266 ± 2	73 ± 2
C=N.C=NC(N)OC	287 ± 2	161 ± 2

* * *

Reactions of CSCC(O)N(C)C
CNC.CSCC=O	157 ± 2	64 ± 2
CN(C)CC=O.CS	268 ± 2	81 ± 2

* * *

Reactions of C=C1CC(N)O1.CC1N=CCS1
CC1=N[C@@H]([C@]2(C)C[C@H](N)O2)CS1	165 ± 4	-144 ± 4
CC1=N[C@@H](C[C@@H]2C[C@@H](N)O2)CS1	173 ± 4	-120 ± 4
C=C1C[C@@H](N[C@H]2CS[C@H](C)N2)O1	212 ± 4	-34 ± 4